Computed reactions and their energies (gas phase, electronic energies; relative to separate molecules; closed-shell steps only; ±4 kJ/mol)

From SCC1=CNC12CSC2

| product | reaction energy (kJ/mol) | kind |
|---|---|---|
| N=CC(CS)=C1CSC1 | -71 | ring opening |
| C1SCC12NCC21CS1 | -19 |  |

From C=C/N=C(/C)Cl.FC1CONS1

| product | reaction energy (kJ/mol) | kind |
|---|---|---|
| C=CN[C@](C)(Cl)N1OC[C@H](F)S1 | -60 | addition |
| C/C(Cl)=N/CCN1OCC(F)S1 | -79 | addition |
| C/C(Cl)=N/[C@H](C)N1OC[C@@H](F)S1 | -95 | addition |